Lowest calculated barriers found (electronic energies, gas phase; reactants and products apart; closed-shell steps only; from a machine-learned potential)

product, barrier, reaction energy (kcal/mol)

**C=C1CC1(C)Cl.CC1=C(Br)[SiH2]1**
C=C1[SiH2][C@]1(Br)C[C@H]1C[C@]1(C)Cl	36 ± 1	-27 ± 1
C=C1[SiH2][C@]1(Br)C[C@@H]1C[C@]1(C)Cl	36 ± 1	-28 ± 1
C=C1[SiH2][C@]1(Br)[C@]1(C)C[C@]1(C)Cl	41 ± 1	-27 ± 1
C[C@]1(Cl)C=C1C[C@@]1(C)[SiH2][C@@H]1Br	43 ± 1	-15 ± 1

**NC1=C(Br)CCC1F**
F.NC1=C(Br)CC=C1	56 ± 1	+13 ± 1
F.NC1=CCC=C1Br	60 ± 1	+14 ± 1
NC1=CCCC1(F)Br	62 ± 1	+1 ± 1
N[C@]1(F)[C@H]2CC[C@]21Br	63 ± 2	+33 ± 1
NC1=C(Br)CC(F)C1	88 ± 1	0 ± 1
C/C=C(Br)\C(N)=C\F	95 ± 1	+22 ± 1
N=C1[C@H](F)CC[C@H]1Br	104 ± 1	+5 ± 1

**C=C=C(C)OCCNC**
C=C[C-](C)/[O+]=C/CNC	45 ± 1	+26 ± 2
CC#CC.CNCC=O	51 ± 1	+5 ± 1
C=C=C=C.CNCCO	83 ± 1	+27 ± 1

**C=C(C#CCl)N1CCN(S)C1**
CC1(C#CCl)SN2CCN1C2	36 ± 1	-12 ± 1
CC1=C=C(Cl)SN2CCN1C2	49 ± 1	-10 ± 1
C=C1/C(=C\Cl)C2CN1CN2S	57 ± 2	-30 ± 1

**CNC#CSCOC**
C=[NH+]/[C-]=C/SCOC	56 ± 1	+29 ± 1
C/N=C\[C]SCOC	70 ± 1	+25 ± 1
C=S.CNC#COC	77 ± 1	+38 ± 1

**C[C@H]1OC(C)(C)[C@H]1/C=C/O**
CC(C)=C/C=C/O.CC=O	57 ± 1	+6 ± 1
C=C(C)[C@@H](/C=C/O)[C@@H](C)O	68 ± 1	-3 ± 1
C/C=C/C=C/O.CC(C)=O	73 ± 2	+2 ± 1
CC(C)=C(/C=C/O)C(C)O	98 ± 1	-2 ± 1

**C=CO[SiH2]C=C**
O=CCCC=[SiH2]	49 ± 1	+40 ± 1
C=C[SiH-]/[O+]=C\C	54 ± 1	+46 ± 2
CC1C=C[SiH2]O1	76 ± 1	-21 ± 1

**OC12[NH2+][BH-]1C21NOCP1**
NB/C(O)=C1/NOCP1	14 ± 1	-58 ± 1
NBC1([C]O)NOCP1	26 ± 1	-11 ± 1
C=O.N=C1P[BH-]2[NH2+]C21O	31 ± 1	-28 ± 1